Isomers, calculated energies in kJ/mol (electronic energies, gas phase; best shapes found; ±2 kJ/mol)

CCC#CNC(C)=O < CCC#C/N=C(\C)O < C=C(O)N=C=CCC < CC=C=C=NC(C)O
0, 31, 55, 111

O=C1C=CC=N1 < N#C/C=C\C=O < N=C1C=CC1=O < N#CC1CC1=O < N#CC=C=CO < N=C=CC=C=O < N#CC1C=CO1 < N=C=C=CC=O < O=C=CC1C=N1 < N#C[C@H]1[C@@H]2O[C@H]12
0, 5, 77, 96, 105, 113, 130, 161, 184, 247

C/C=C(/C)C(=O)C(C)=C=NC < CC#CN(C)C(C)C(C)=C=O < CC1=C=[N+](C)C(C)C(C)=C1[O-]
0, 122, 159

C=NC(C)C(=C=N)OCO < C=NOCO/C(C=N)=C\C < C=NOCO/C(C=N)=C/C < CN1OCO[C@]2(C=N)C[C@H]12 < CC1C(=C=N)OCON1C < C[C@H]1N(C)OCO[C@@]12C=N2 < CN1OCOC2=[C-][NH2+]CC21
0, 47, 58, 78, 86, 116, 233